Easiest reactions found, calculated (gas phase, no zero-point energy; relative to separate molecules; closed-shell steps only)

reaction, barrier, reaction energy (kcal/mol)
CC/C(Cl)=N/Br -> C/C=C(\Cl)NBr | 62.6 ± 0.5 | 12.0 ± 0.4
CC/C(Cl)=N/Br -> CC(Cl)/C=N\Br | 91.7 ± 0.4 | 4.4 ± 0.4
C/N=C(/N)C=O.C1CSCNO1 -> C/N=C(/N)C(O)N1CSCCO1 | 23.0 ± 0.9 | -18.8 ± 0.8
C=CO[C@H]1S[C@@]1(C)CO -> C/C(=C/SCC=O)CO | 47.7 ± 0.6 | -10.1 ± 0.6
C=CO[C@H]1S[C@@]1(C)CO -> C=COC(S)/C(C)=C/O | 58.1 ± 0.6 | 2.7 ± 0.6
C=CO[C@H]1S[C@@]1(C)CO -> C=CO/C(S)=C(/C)CO | 60.2 ± 2.1 | 5.3 ± 0.6
C=CO[C@H]1S[C@@]1(C)CO -> C=CSC(C)(C=O)CO | 60.9 ± 0.6 | -13.1 ± 0.6
C=CO[C@H]1S[C@@]1(C)CO -> CC(C=S)(CO)CC=O | 63.3 ± 0.7 | -11.6 ± 0.6
C=CO[C@H]1S[C@@]1(C)CO -> C=COC(S)C(=C)CO | 63.9 ± 0.6 | 9.0 ± 0.6
C=CO[C@H]1S[C@@]1(C)CO -> C[C@]12COCCO[C@H]1S2 | 73.1 ± 0.6 | -7.0 ± 0.6